Calculated reactions (gas phase, electronic energies)

product, barrier (kcal/mol)

NC(F)C(=O)NCOC(F)(F)F
F.N=CC(=O)NCOC(F)(F)F	46 ± 1
C=NC(=O)C(N)F.OC(F)(F)F	48 ± 1
NC(F)/C(O)=N\COC(F)(F)F	52 ± 1

* * *

O=C1S[C@@H]([SiH3])OC[C@H]1F
O=C1SC[SiH2]OCC1F	50 ± 1
O=C[C@H](F)CO[C@@H]1[SiH2]S1	54 ± 1
O=CC(F)COC([SiH3])=S	60 ± 1
O=C1S[SiH2]COCC1F	64 ± 1
O=C=C(F)COC([SiH3])S	67 ± 1
F.O=C1C=COC([SiH3])S1	67 ± 1
C=C(F)C(=O)SC(O)[SiH3]	68 ± 1
OC1=C(F)COC([SiH3])S1	72 ± 1
CC(F)C(=O)SC(=O)[SiH3]	81 ± 2

* * *

N=N[C@@H]1CC[C@@H]1CNS
N/N=C/CC/C=C\NS	36 ± 1
N/N=C1/CCC1CNS	66 ± 1